Calculated reactions (electronic energies, gas phase; relative to the pair in contact; closed-shell steps only; machine-learned potential)

reaction, barrier (kcal/mol)
CSC1=CCC1.[Cl-] >> CCl.[S-]C1=CCC1  29.2 ± 0.5
CSC1=CCC1.[Cl-] >> [CH-]=C(CCCl)SC  52.0 ± 0.5
CSC1=CCC1.[Cl-] >> C[S-].ClC1=CCC1  52.6 ± 0.5
C1=C(C2CO2)CC1.[Cl-] >> [CH-]=C(CCCl)C1CO1  87.3 ± 2.1
CC(C)(C)C1=CCC1.[Cl-] >> [CH-]=C(CCCl)C(C)(C)C  57.3 ± 0.6
CC(C)(C)C1=CCC1.[Cl-] >> [CH2-]C/C(=C/Cl)C(C)(C)C  82.9 ± 0.6
CC(C)(C)C1=CCC1.[Cl-] >> CC(C)(C)/[C-]=C/CCCl  85.1 ± 2.1
CC(C)(C)C1=CCC1.[Cl-] >> [CH2-]C/C=C(/Cl)C(C)(C)C  90.0 ± 0.7
CC(C)(C)C1=CCC1.[Cl-] >> [CH2-]C/C(=C\Cl)C(C)(C)C  92.1 ± 2.1